Calculated barriers for different R in [R]CC(=O)Cl with borohydride (electronic energies, gas phase; relative to the pair in contact; closed-shell steps only; lowest routes found)

R = chloromethyl: O=C(Cl)CCCl.[BH4-] → BO[C-](Cl)CCCl.[H][H]

barrier, kcal/mol
O=C(Cl)CCCl.[BH4-] → BO[C-](Cl)CCCl.[H][H]: 68.8 ± 2.1
CC(=O)Cl.[BH4-] → BO[C-](C)Cl.[H][H]: 71.2 ± 2.0
O=C(Cl)Cc1ccc(C(F)(F)F)cc1.[BH4-] → BO[C-](Cl)Cc1ccc(C(F)(F)F)cc1.[H][H]: 72.0 ± 2.3
N#CCCC(=O)Cl.[BH4-] → BO[C-](Cl)CCC#N.[H][H]: 72.7 ± 2.1
COCCC(=O)Cl.[BH4-] → BO[C-](Cl)CCOC.[H][H]: 74.0 ± 2.1
O=C(Cl)CO.[BH4-] → BO[C-](Cl)CO.[H][H]: 75.7 ± 2.1
O=C(Cl)CCCO.[BH4-] → BO[C-](Cl)CCCO.[H][H]: 75.9 ± 2.1